Computed reactions, easiest found (gas phase, no zero-point energy; products apart; closed-shell steps only; ±4 kJ/mol)

O=C(CC(F)F)O/N=C/c1cccs1
  N#Cc1cccs1.O=C(O)CC(F)F   Ea = 233 kJ/mol; energy change -131 kJ/mol
  O/N=C/c1cccs1.O=C=CC(F)F   Ea = 323 kJ/mol; energy change 147 kJ/mol
  O=C(CC(F)F)ON=C=C=C/C=C\S   Ea = 459 kJ/mol; energy change 264 kJ/mol